Lowest calculated barriers found (electronic energies, gas phase; reactants and products apart; closed-shell steps only)

reaction, barrier, reaction energy (kcal/mol)
OPC1C=NCCC1 >> C1=CNCCC1.O=P  30.3 ± 0.6  28.0 ± 0.6
OPC1C=NCCC1 >> OP1[C@H]2CCCN[C@H]21  72.7 ± 0.6  5.4 ± 0.6
OPC1C=NCCC1 >> [O-]P[N+]1=CCCCC1  72.8 ± 0.6  0.0 ± 0.6
Oc1ccnc(-c2ccc(C(F)(F)F)cc2)n1 >> O=c1ccnc(-c2ccc(C(F)(F)F)cc2)[nH]1  38.1 ± 1.2  1.2 ± 1.2
C#CC(=O)/C(=C\C)OC=S >> C#CC1=C2O[C@H](O1)S[C@@H]2C  42.6 ± 0.7  32.2 ± 0.7
C#CC(=O)/C(=C\C)OC=S >> C=C1CC=C(OC=S)C1=O  55.7 ± 0.7  -38.5 ± 0.7
C#CC(=O)/C(=C\C)OC=S >> C/C=C1/OC(=S)C=C=C1O  85.4 ± 0.7  6.4 ± 0.7
C#COC(O)O.CC1(F)OCP1 >> C#CO.CC1(F)OCP1.O=CO  26.3 ± 0.8  0.2 ± 0.8
CN(C)c1nccc(O)n1 >> CN(C)c1nccc(=O)[nH]1  37.0 ± 0.7  1.5 ± 0.7
CN(C)c1nccc(O)n1 >> CN(C)C1=NC(=O)CC=N1  68.3 ± 0.7  17.5 ± 0.7
CN(C)c1nccc(O)n1 >> CN(C)C1=NC(O)=C=CN1  114.2 ± 0.7  53.6 ± 0.7
CC(C)c1nccc([SiH3])n1 >> CC(C)C1=NC=CC(=[SiH2])N1  54.4 ± 0.7  29.3 ± 0.7
CC(C)c1nccc([SiH3])n1 >> C[C@H]1C[C@]12N=CCC([SiH3])=N2  72.8 ± 0.7  37.6 ± 0.7
CC(C)c1nccc([SiH3])n1 >> CC(C)=C1N=CC=C([SiH3])N1  77.1 ± 0.7  21.7 ± 0.7
CC(C)c1nccc([SiH3])n1 >> CC(C)=C1N=C([SiH3])C=CN1  78.3 ± 0.7  23.3 ± 0.7
CC(C)c1nccc([SiH3])n1 >> CC(C)C1=NC=CC2[SiH2]N12  82.5 ± 0.7  27.1 ± 0.7
CC(C)c1nccc([SiH3])n1 >> CC(C)C1=N[C]CC([SiH3])=N1  97.2 ± 0.7  68.5 ± 0.7
CC(S)(Cl)C=N.FC1=CC(Cl)O1 >> C[C@](Cl)(C=N)S[C@]1(F)C[C@@H](Cl)O1  30.8 ± 0.9  -34.9 ± 0.8
CC(S)(Cl)C=N.FC1=CC(Cl)O1 >> C[C@](S)(Cl)[C@@H](N)[C@]1(F)C=C(Cl)O1  43.1 ± 0.8  -25.6 ± 0.8
N=N[C@H]1C[C@H]1Cl.[O-]/C=C1\OC=[S+]1 >> O=C[C@]12NN([C@H]3C[C@H]3Cl)[C@H](O1)S2  12.6 ± 0.9  -39.9 ± 0.9
N=N[C@H]1C[C@H]1Cl.[O-]/C=C1\OC=[S+]1 >> [O-]/C=C(/[NH+]=N/[C@H]1C[C@H]1Cl)OC=S  37.8 ± 0.8  -37.0 ± 0.9
ClCc1ccnc(Cl)n1 >> Cl/C=C1\C=CN=C(Cl)N1  69.7 ± 0.6  17.1 ± 0.6
ClCc1ccnc(Cl)n1 >> ClCC1=NC(Cl)=N[C]C1  99.3 ± 0.6  74.7 ± 0.6
CC(C)C(C)(O)NS >> CC(=O)C(C)C.NS  46.2 ± 0.6  10.0 ± 0.6
CC(C)C(C)(O)NS >> C/C(=N/S)C(C)C.O  55.3 ± 0.6  8.1 ± 0.6
CC(C)C(C)(O)NS >> C/C(=N\S)C(C)C.O  56.3 ± 0.6  7.2 ± 0.6
CC(C)C(C)(O)NS >> C.CC(C)C(=O)NS  80.1 ± 0.6  -2.3 ± 0.6
CC1(C)NC1=C=S >> CC(C)=NC=C=S  58.3 ± 0.5  -21.4 ± 0.5
CC1(C)NC1=C=S >> CC1(C)N=C1C=S  92.0 ± 2.1  -6.8 ± 0.5
N#CC1=NCCC1=O >> N#CC1=C([O-])CC=[NH+]1  61.0 ± 0.6  13.9 ± 0.6
N#CC1=NCCC1=O >> N#CC1=NCC=C1O  77.2 ± 0.6  5.4 ± 0.6
N#CC1=NCCC1=O >> N#C/C=N/CC=C=O  80.8 ± 0.6  24.7 ± 0.6
N#CC1=NCCC1=O >> C/C=N\C(=C=O)C#N  91.1 ± 0.6  23.5 ± 0.6
N#CC1=NCCC1=O >> C=C/N=C(/C#N)C=O  95.0 ± 0.6  26.6 ± 0.6
N#CC1=NCCC1=O >> N#CC1=C(O)CC=N1  98.9 ± 0.6  3.3 ± 0.6
N#CC1=NCCC1=O >> N=C=C1N=CCC1=O  102.5 ± 0.6  17.7 ± 0.6